Calculated reaction energies (gas phase, no zero-point energy; reactants and products apart; closed-shell steps only; machine-learned potential)

From C[Si](C)(C)CO.Cl

| product | reaction energy (kcal/mol) | kind |
|---|---|---|
| C.C[Si](C)(Cl)CO | -29.0 ± 0.5 |  |
| C[Si](C)(C)CCl.O | -11.1 ± 0.5 |  |

From CP(C)CO.c1c[nH]cn1

| product | reaction energy (kcal/mol) | kind |
|---|---|---|
| CP(C)CO.[c-]1[nH]cc[nH+]1 | +25.9 ± 0.7 |  |
| CP(C)COC1CN=CN1 | +1.4 ± 0.7 | addition |
| CP(C)COC1N=CCN1 | +6.0 ± 0.7 | addition |
| CP(C)[C@H](O)[C@@H]1N=CCN1 | +0.3 ± 0.7 | addition |

From Fc1ccc(COC(=S)CC2CO2)cc1

| product | reaction energy (kcal/mol) | kind |
|---|---|---|
| CC(=O)CC(=S)OCc1ccc(F)cc1 | -27.9 ± 1.1 |  |

From NO.OCCO

| product | reaction energy (kcal/mol) | kind |
|---|---|---|
| O.OCCNO | -8.3 ± 0.4 |  |

From C=CCCO.O=CO

| product | reaction energy (kcal/mol) | kind |
|---|---|---|
| CC(CCO)OC=O | -18.2 ± 0.3 | addition |
| O=COCCCCO | -14.2 ± 0.3 | addition |
| OC/C=C/CC(O)O | -2.1 ± 0.3 | addition |
| OC/C=C\CC(O)O | -2.1 ± 0.3 | addition |
| OCC[C@H]1CO[C@H]1O | +7.3 ± 0.3 | [2+2] cycloaddition |

From C=C(CC)C(CCl)/N=C\O

| product | reaction energy (kcal/mol) | kind |
|---|---|---|
| CC[C@]1(C)[C@@H](CCl)N1C=O | +0.9 ± 0.7 |  |
| CC[C@]1(C)[C@H](CCl)N1C=O | +0.1 ± 0.7 |  |
| C=C(/C=N/C=O)CC.CCl | +12.4 ± 0.7 | loss of chloromethane |

From NN.OCCO

| product | reaction energy (kcal/mol) | kind |
|---|---|---|
| NNCCO.O | -9.3 ± 0.4 |  |

From C=C(C)CO.Oc1ccccc1

| product | reaction energy (kcal/mol) | kind |
|---|---|---|
| CC(C)(CO)C1C=CC=CC1=O | -5.4 ± 0.5 | addition |
| C/C(=C\O)CC1C=CC(O)=CC1 | +8.4 ± 0.5 | addition |
| CC(CO)COc1ccccc1 | -13.8 ± 0.5 | addition |
| C=C(C)COC1C=CC(O)=CC1 | +19.3 ± 0.5 | addition |